Computed reactions, easiest found (electronic energies, gas phase; relative to separate molecules; closed-shell steps only; machine-learned potential)

# COC(=O)Br.CSCC1CS1

| product | barrier (eV) | reaction energy (eV) | kind |
|---|---|---|---|
| CO[C@]1(Br)C[C@@H](CSC)SO1 | 3.01 ± 0.09 | 0.11 ± 0.03 |  |
| COSC(CSC)CC(=O)Br | 3.87 ± 0.03 | -0.03 ± 0.03 |  |


# SC[C-]1C2O[S+]12

| product | barrier (eV) | reaction energy (eV) | kind |
|---|---|---|---|
| O=CC(=S)CS | 1.04 ± 0.09 | -1.24 ± 0.02 |  |
| C=C(C=O)SS | 1.41 ± 0.02 | -1.41 ± 0.02 |  |
| C=C1SOC1S | 2.12 ± 0.02 | -0.01 ± 0.02 |  |